Computed reactions, easiest found (electronic energies, gas phase; products apart; from a machine-learned potential)

Start: NNC/C=C(/N)Cl

| product | reaction energy (kJ/mol) | barrier (kJ/mol) | kind |
|---|---|---|---|
| Cl.N=C=CCNN | +100 ± 2 | 166 ± 2 | loss of hydrogen chloride |
| C=CC(N)Cl.N=N | +71 ± 2 | 241 ± 3 |  |
| N=C(Cl)CCNN | -28 ± 2 | 270 ± 2 | [1,3] hydrogen shift |

* * *

Start: COC(=C=O)B(C)N

| product | reaction energy (kJ/mol) | barrier (kJ/mol) | kind |
|---|---|---|---|
| COC#COB(C)N | +62 ± 2 | 228 ± 2 | [1,3] shift of a group |
| COC1(C=O)NB1C | +118 ± 2 | 282 ± 9 |  |
| C=O.CB(N)C#CO | +127 ± 2 | 282 ± 2 | loss of formaldehyde |
| COC1B(C)NC1=O | -11 ± 2 | 294 ± 2 |  |

* * *

Start: CC(=O)CN=C=[NH+][B-](F)(F)F

| product | reaction energy (kJ/mol) | barrier (kJ/mol) | kind |
|---|---|---|---|
| CC1C=N/C(=[NH+]\[B-](F)(F)F)O1 | -55 ± 3 | 141 ± 3 |  |
| CC(=O)CN=C=NB(F)F.F | +110 ± 3 | 156 ± 3 | loss of hydrogen fluoride |
| C=C=O.C=N/C=[NH+]/[B-](F)(F)F | +114 ± 3 | 290 ± 3 | loss of ketene |
| C=C(O)CN=C=[NH+][B-](F)(F)F | +45 ± 3 | 301 ± 3 | [1,3] hydrogen shift |